[4+2] cycloaddition: 6 computed examples (gas phase, electronic energies; relative to separate molecules; machine-learned potential, ±0.5 kcal/mol)

barrier, reaction energy in kcal/mol
- CC(=O)C(C)C.c1ccncc1 → CC(C)[C@@]1(C)O[C@@H]2C=C[C@H]1N=C2: 43, +22
- C=CC(C)=O.O=CO → CC1=CCOC(O)O1: 30, -1
- C1=CCC=C1.CC=O → C[C@@H]1O[C@H]2C=C[C@@H]1C2: 23, -9
- O=CCS.c1ccoc1 → SC[C@@H]1O[C@H]2C=C[C@@H]1O2: 25, +1
- C=CC(C)=O.c1ccoc1 → CC(=O)[C@@H]1C[C@@H]2C=C[C@H]1O2: 17, -12
- C=C/C=C/OC.CC(=O)S → CO[C@@H]1C=CC[C@](C)(S)O1: 27, -18